Computed reactions and their energies (electronic energies, gas phase; relative to separate molecules; products in contact)

{
 "reactant": "Cc1ccnc(=O)o1.O=C1N=CC=N1",
 "reactions_kj_mol": [
  {
   "product": "C[C@]12C=CN(C(=O)O1)[C@H]1C=NC(=O)N12",
   "reaction_energy": -77,
   "error": 4,
   "type": "[4+2] cycloaddition"
  },
  {
   "product": "CC12C=CN(C(=O)O1)C1(N=CC=N1)O2",
   "reaction_energy": -1,
   "error": 4,
   "type": "[4+2] cycloaddition"
  },
  {
   "product": "C=C1C=CN=C([O-])O1.O=C1N=CC=[NH+]1",
   "reaction_energy": 50,
   "error": 9,
   "type": "hydrogen transfer between molecules"
  }
 ]
}